Computed reactions and their energies (electronic energies, gas phase; products apart; from a machine-learned potential, ±0.5 kcal/mol)

reactant: C(=C1\CC[CH:2]1[F:3])/[NH2:1]
product: C(C1=[CH:2]CC1)=[NH:1].[FH:3]
bonds: broken N1-H4, C2-F3; formed F3-H4
reaction energy: 12.8 kcal/mol

reactant: FC1CC/[C:2]1=C/[NH2:1]
product: F[C@H]1CC[C@@H:2]1C=[NH:1]
bonds: broken N1-H3; formed C2-H3
reaction energy: -3.0 kcal/mol

reactant: FC1CC/[C:2]1=C/[NH2:1]
product: F[C@H]1CC[C@H:2]1C=[NH:1]
bonds: broken N1-H3; formed C2-H3
reaction energy: -2.3 kcal/mol